Calculated reaction path (gas phase, electronic energies; from a machine-learned potential, ±0.03 eV)

C=NC(=O)C(O)=C(CC)CC → C=NC1(O)C(=O)C1(CC)CC

24
reactant, positions in Å
C -2.1 0.1 2.8
N -1.4 -0.5 2.0
C -2.0 -0.5 0.7
O -3.2 -0.7 0.4
C -1.1 -0.2 -0.5
O -1.8 -0.2 -1.7
C 0.3 -0.0 -0.5
C 1.2 0.0 0.7
C 1.8 -1.4 1.0
C 0.9 0.1 -1.8
C 1.0 1.6 -2.3
H -2.9 0.7 2.6
H -1.7 0.0 3.9
H -2.7 -0.4 -1.4
H 0.6 0.4 1.6
H 2.0 0.7 0.5
H 2.3 -1.8 0.1
H 1.0 -2.0 1.3
H 2.5 -1.3 1.8
H 0.4 -0.5 -2.6
H 2.0 -0.2 -1.7
H -0.0 2.0 -2.4
H 1.5 1.7 -3.2
H 1.5 2.2 -1.5

24
transition state, 2.04 eV above the reactant
C -1.8 -0.1 2.5
N -1.5 -1.0 1.7
C -1.6 -0.7 0.3
O -2.3 -1.7 -0.3
C -1.4 0.5 -0.4
O -2.1 0.9 -1.4
C -0.0 0.2 -0.3
C 0.9 0.5 0.8
C 1.7 -0.7 1.3
C 0.6 -0.2 -1.6
C 1.1 1.1 -2.4
H -2.1 0.9 2.2
H -1.6 -0.3 3.6
H -2.6 -1.3 -1.1
H 0.3 0.9 1.7
H 1.5 1.3 0.5
H 2.3 -1.1 0.5
H 1.1 -1.5 1.7
H 2.4 -0.4 2.1
H -0.1 -0.7 -2.3
H 1.5 -0.8 -1.5
H 0.3 1.8 -2.6
H 1.6 0.8 -3.3
H 1.9 1.6 -1.8

24
product, 1.66 eV relative to the reactant
C -2.1 -0.0 2.3
N -1.6 -0.9 1.6
C -1.4 -0.7 0.2
O -1.7 -1.7 -0.6
C -1.4 0.7 -0.4
O -2.1 1.7 -0.8
C -0.1 0.1 -0.3
C 0.8 0.7 0.8
C 1.8 -0.4 1.3
C 0.6 -0.4 -1.6
C 1.3 0.7 -2.3
H -2.4 0.9 1.9
H -2.2 -0.2 3.3
H -2.7 -1.9 -0.5
H 0.2 1.1 1.6
H 1.4 1.5 0.3
H 2.4 -0.8 0.5
H 1.2 -1.2 1.7
H 2.4 0.0 2.1
H -0.2 -0.8 -2.2
H 1.2 -1.2 -1.3
H 0.7 1.6 -2.5
H 1.7 0.3 -3.3
H 2.2 1.0 -1.7

Bond lengths, start to saddle to product (Å; atoms in order): O6-H14 0.97, 2.25, 3.59; C3-C7 2.55, 1.95, 1.57; O4-H14 1.96, 0.97, 0.96